Isomers by computed energy, kcal/mol (electronic energies, gas phase; best shapes found)

O=N[C@@H]1COC(O)=C[C@@H]1O  0
O=C=C[C@H](O)[C@@H](CO)N=O  14 ± 1
O=N[C@H](CO)[C@@H](O)C#CO  46 ± 1
O=N[C@@H]1CO[C@@H]([C]O)[C@@H]1O  54 ± 1
O=[NH+][C@H](CO)[C@@H](O)C#C[O-]  55 ± 2

---

CC(C)(S)N=C=O  0
CC(C)=NC(=O)S  4 ± 1
CC(=O)/N=C(\C)S  6 ± 1